Ring opening, calculated (gas phase, no zero-point energy; from a machine-learned potential, ±3 kJ/mol)

(barrier; kJ/mol)
N[C@H]1C(=O)[C@]1(N)Cl → N/C=C(\[O-])C(=[NH2+])Cl: 20
C1=CCC2NCCC=1O2 → [O-]C1=C=CC/C=[NH+]/CC1: 61
C=C1C[SiH2]C(=S)C2=CCP12 → C=CC1=PC(=C)C[SiH2]C1=S: 69
C[SiH2]/C(Cl)=C(/C)N1C=NN1 → C[SiH2]/C(Cl)=C(C)\N=C\N=N: 75
CC#CO/C(O)=C1\SC1O → CC#CO/C(O)=C(\[S-])C=[OH+]: 88
CC1(C=N)CC2=C1CC2 → C=C1CC/C1=C(\C)C=N: 89
BrC1=C2NCC2N1 → N=C(Br)C1=CCN1: 92
CP1NC=C(Cl)O1 → C/P=[NH+]\C=C(/[O-])Cl: 113
CC1=C(Cl)OC1C → C/C=C(/C)C(=O)Cl: 117
CC1(C=N)CC2=C1CC2 → C=C1CC(C)(C=N)C1=C: 123
C[C@H](Cl)[C@@]1(C)OC=C1CO → C/C(=C(/C=O)CO)C(C)Cl: 133
CC1=C(N)C(=O)C1C → C/C=C(\C)C(N)=C=O: 140
N#CC1=[N+]([S-])C(C=N)N1 → N#CC(=N)/[N+]([S-])=C\C=N: 169
C[C@]1(C2=C[C@]2(N=[N-])[N+]#N)CN1 → C=[NH+][C-](C)C1=CC1(N=[N-])[N+]#N: 181
Cl/C=C1\C2O[C]N12 → Cl/C=[C-]/[N+]1=CO[C]1: 187